Calculated reactions (gas phase, no zero-point energy; closed-shell steps only; from a machine-learned potential, ±0.03 eV)

[S-]c1sc(Br)[n+]2o[cH:2][n:1]c12>>[S-]c1sc(Br)[n+]2o[c-:2][nH+:1]c12
broken C2–H3; formed N1–H3
barrier 3.03 eV, reaction energy +0.99 eV